Computed activation energies (gas phase, no zero-point energy; closed-shell steps only; ±0.03 eV)

Reactant: CC/C(=N/N)OC(C)=O
Product: CC=O.CCC(=O)N=N
Barrier: 2.59 eV

Reactant: CC/C(=N/N)OC(C)=O
Product: C=C=O.CC/C(O)=N/N
Barrier: 2.98 eV

Reactant: CC/C(=N/N)OC(C)=O
Product: C.CCc1n[nH]c(=O)o1
Barrier: 3.34 eV